Loss of acetaldehyde: 5 computed examples (electronic energies, gas phase; products apart; closed-shell steps only; from a machine-learned potential, ±3 kJ/mol)

reaction energy, barrier in kJ/mol
CCON(CC)C(C)(F)CC → CC=O.CCNC(C)(F)CC: -108, 315
CCC(=O)NCC(C)O → CC=O.CCC(=O)NC: +69, 354
C=C(C)OC(C)Br → C=C(C)Br.CC=O: +54, 268
CC1OCOCCN1C → CC=O.CN1CCOC1: +52, 261
CC(Br)O/C=C\F → CC=O.F/C=C\Br: +40, 274